Calculated reactions, lowest barriers found (electronic energies, gas phase; products apart; ±0.6 kcal/mol)

Reactions of C=C/C=C(/CC)CCCl

| product | barrier (kcal/mol) | reaction energy (kcal/mol) |
|---|---|---|
| C/C=C\C(=C/CCl)CC | 41 | +2 |
| C/C=C\C(=C\CCl)CC | 42 | +3 |
| CCC1(CCCl)C=CC1 | 48 | +12 |
| C=C/C=C(\C=C)CC.Cl | 66 | +16 |
| C=C(/C=C\CCCl)CC | 75 | +3 |
| CCC1=CCCC(Cl)C1 | 97 | -21 |